Lowest calculated barriers found (gas phase, electronic energies; products apart)

Reactions of FCC1=CC[C@@H](F)[C@@]12CS2
* FCC1=CCC(F)/C1=C\S, ΔE 1 ± 3 kJ/mol, barrier 201 ± 9 kJ/mol
* FCC1=CC[C@@H](F)[C@H]1C=S, ΔE 26 ± 3 kJ/mol, barrier 216 ± 3 kJ/mol
Reactions of OB(O)OCC1CO1
* OCC1COB(O)O1, ΔE -78 ± 2 kJ/mol, barrier 223 ± 2 kJ/mol
* OC/C=C\OB(O)O, ΔE -49 ± 2 kJ/mol, barrier 233 ± 2 kJ/mol
* OB1OCC(O)CO1, ΔE -79 ± 2 kJ/mol, barrier 258 ± 3 kJ/mol
* CC(=O)COB(O)O, ΔE -101 ± 2 kJ/mol, barrier 276 ± 9 kJ/mol
* O=CCCOB(O)O, ΔE -81 ± 2 kJ/mol, barrier 281 ± 9 kJ/mol
* O=CC1CO1.OBO, ΔE 214 ± 2 kJ/mol, barrier 337 ± 2 kJ/mol
* OB(O)OC1COC1, ΔE 2 ± 2 kJ/mol, barrier 344 ± 2 kJ/mol
* OC[C@@H]1O[C@@H]1B(O)O, ΔE 113 ± 2 kJ/mol, barrier 359 ± 2 kJ/mol
Reactions of C=CC(/N=C/C)=C(N)/C=C/Cl
* C=CC1=N[C@@H](C)[C@@H](Cl)C=C1N, ΔE -81 ± 3 kJ/mol, barrier 101 ± 3 kJ/mol
Reactions of CC[SiH](N)CF
* CC[Si](C)(N)F, ΔE -285 ± 2 kJ/mol, barrier 206 ± 2 kJ/mol
* CC[SiH]([NH3+])[CH-]F, ΔE 248 ± 2 kJ/mol, barrier 292 ± 2 kJ/mol
* C[CH-][SiH]([NH3+])CF, ΔE 221 ± 2 kJ/mol, barrier 296 ± 2 kJ/mol
* C=C.N[SiH2]CF, ΔE 143 ± 2 kJ/mol, barrier 308 ± 2 kJ/mol
* C=[Si](N)CC.F, ΔE 96 ± 2 kJ/mol, barrier 322 ± 2 kJ/mol
* CC.N=[SiH]CF, ΔE 215 ± 2 kJ/mol, barrier 347 ± 2 kJ/mol
* CC[SiH]=N.CF, ΔE 195 ± 2 kJ/mol, barrier 351 ± 2 kJ/mol
Reactions of C=C/C=C(/OC)C(C)CBr
* C/C=C\C(OC)=C(/C)CBr, ΔE 10 ± 3 kJ/mol, barrier 173 ± 3 kJ/mol
* CO[C@@]1([C@@H](C)CBr)C=CC1, ΔE 58 ± 3 kJ/mol, barrier 177 ± 3 kJ/mol
* Br.C=C/C=C(/OC)C(=C)C, ΔE 81 ± 3 kJ/mol, barrier 263 ± 3 kJ/mol
* CC/C=C\C(=C/CBr)OC, ΔE 13 ± 3 kJ/mol, barrier 337 ± 3 kJ/mol
* CO[C@@H]1C=CCC[C@@H]1CBr, ΔE -53 ± 3 kJ/mol, barrier 381 ± 9 kJ/mol
* COC1=C[C@@H](C)[C@H](Br)[C@@H]1C, ΔE -71 ± 3 kJ/mol, barrier 384 ± 3 kJ/mol
Reactions of O=NC(O)C[SiH3]
* N=O.O=CC[SiH3], ΔE 87 ± 2 kJ/mol, barrier 176 ± 2 kJ/mol
* C=CN=O.O[SiH3], ΔE -16 ± 2 kJ/mol, barrier 200 ± 2 kJ/mol
* O/N=C(/O)C[SiH3], ΔE -91 ± 2 kJ/mol, barrier 275 ± 2 kJ/mol
* C[SiH3].O=CN=O, ΔE 86 ± 9 kJ/mol, barrier 391 ± 2 kJ/mol